[1,3] shift of a group, calculated (gas phase, no zero-point energy; closed-shell steps only; from a machine-learned potential)

(reaction energy, barrier; kcal/mol)
CS/N=C(\Cl)N1CCO1 | CSN1OCCN=C1Cl | -16.4 ± 0.6 | 21.3 ± 2.1
B/N=C\Cl | C#[N+][BH2-]Cl | -3.3 ± 0.3 | 22.6 ± 0.3
CN(Cl)/C(C#N)=C/O | C/N=C(\C#N)C(O)Cl | -29.9 ± 0.6 | 28.9 ± 2.1
C[BH2-]C(C=[N+](C)C)CCO | B[C@@H](CCO)[C@@H](C)N(C)C | -3.0 ± 0.7 | 31.4 ± 0.7
C[Si](C)(C)CC(N)=S | C=C(N)S[Si](C)(C)C | +2.2 ± 0.6 | 32.8 ± 0.6
F[B-](F)(F)[N+]#CCC1CO1 | FB(F)/N=C(\F)CC1CO1 | +19.0 ± 0.7 | 39.9 ± 0.7
C[Si](C)(C)CC(N)=S | C=C([S-])[NH2+][Si](C)(C)C | +24.8 ± 0.6 | 45.9 ± 0.6
C/N=C\C(C#N)=C\CBr | C=CC(Br)(C#N)/C=N\C | +9.9 ± 0.6 | 48.0 ± 2.1
N#C/C=N/CCl | C=NC(Cl)C#N | +5.7 ± 0.4 | 48.3 ± 0.4
CP(C)CC(N)=S | C=C(N)SP(C)C | +7.3 ± 0.5 | 53.2 ± 0.5
CCOC(Br)/N=C(\C)F | CCOC(C)(F)/N=C\Br | -0.1 ± 0.6 | 54.4 ± 0.6
C=C1OC(=S)CCS1 | O=C1CC(=S)CCS1 | -18.9 ± 0.6 | 54.4 ± 0.6
CCC(S)C#CN | CCC=C=C(N)S | -4.5 ± 0.5 | 54.4 ± 0.5
C/C=C1/N=CC=NS1 | CC1N=CC=NC1=S | -4.7 ± 0.6 | 57.3 ± 2.1
C=C=C(C)C(C)=S | CC#CCC(C)=S | +4.2 ± 0.5 | 59.9 ± 0.5
CN(C)C1(C)N=N1 | CC1=NN1N(C)C | +30.2 ± 0.5 | 64.7 ± 0.5
C=C(NCCN)OC | CCC(=O)NCCN | -34.4 ± 0.6 | 70.6 ± 0.6
N#CCC(N)=S | C=C(N)SC#N | +21.3 ± 0.4 | 72.0 ± 0.5
CP[C@@](O)(C(C)C)[C@H](N)SC | C[NH2+][C@H]([S-])[C@@](O)(PC)C(C)C | +16.0 ± 0.8 | 72.3 ± 0.8
NC(=S)COC(F)(F)F | C=C(N)SOC(F)(F)F | +27.1 ± 0.6 | 72.6 ± 0.6
CCO/C=C(/F)CC | CCC(F)(C=O)CC | -20.9 ± 0.6 | 76.0 ± 2.1